Lowest calculated barriers found (electronic energies, gas phase; reactants and products apart; closed-shell steps only; machine-learned potential)

From BO.COCc1ccco1

| product | barrier (kcal/mol) | reaction energy (kcal/mol) | kind |
|---|---|---|---|
| COC[C@@H]1OC=C[C@H]1BO | 27.5 ± 0.7 | -14.5 ± 0.7 | addition |
| COC[C@@H]1C=C[C@@H](BO)O1 | 33.1 ± 0.7 | -14.0 ± 0.7 | addition |
| COCC1(BO)C=CCO1 | 33.6 ± 0.7 | -12.4 ± 0.7 | addition |

---

From BO.c1coc(-c2ccncc2)c1

| product | barrier (kcal/mol) | reaction energy (kcal/mol) | kind |
|---|---|---|---|
| OB[C@@H]1C=C[C@@H](c2ccncc2)O1 | 35.1 ± 0.9 | -9.3 ± 0.9 | addition |
| OBC1(c2ccncc2)C=CCO1 | 36.2 ± 0.9 | -9.5 ± 0.9 | addition |
| OB[C@@H]1C=NC=C[C@H]1c1ccco1 | 37.8 ± 0.9 | 2.5 ± 0.9 | addition |
| OBN1C=CC(c2ccco2)C=C1 | 42.4 ± 0.9 | -26.0 ± 0.9 | addition |
| OBC1C=CO/C1=C1\C=CN=CC1 | 43.5 ± 0.9 | 13.2 ± 0.9 | addition |
| OBC1C=NC=C/C1=C1/CC=CO1 | 46.7 ± 0.9 | 10.7 ± 0.9 | addition |

---

From BO.FCc1ccco1

| product | barrier (kcal/mol) | reaction energy (kcal/mol) | kind |
|---|---|---|---|
| OB[C@@H]1C=C[C@@H](CF)O1 | 34.5 ± 0.6 | -13.8 ± 0.6 | addition |
| OBC1(CF)C=CCO1 | 36.4 ± 0.6 | -12.3 ± 0.6 | addition |
| BOC1CC=C(CF)O1 | 55.5 ± 0.6 | -1.9 ± 0.6 | addition |
| BO[C@@H]1C=C[C@@H](CF)O1 | 57.8 ± 0.7 | 0.4 ± 0.6 | addition |

---

From BO.CP(C)c1ccco1

| product | barrier (kcal/mol) | reaction energy (kcal/mol) | kind |
|---|---|---|---|
| CP(C)C1=CC(BO)CO1 | 26.8 ± 0.7 | -14.0 ± 0.7 | addition |
| CP(C)[C@@H]1C=C[C@@H](BO)O1 | 34.2 ± 0.7 | -11.9 ± 0.7 | addition |
| CP(C)C1(BO)C=CCO1 | 35.7 ± 0.7 | -13.3 ± 0.7 | addition |
| BOC1(P(C)C)CC=CO1 | 51.9 ± 0.7 | 3.3 ± 0.7 | addition |
| BOC1CC=C(P(C)C)O1 | 53.5 ± 0.7 | -2.0 ± 0.7 | addition |
| BOC1(P(C)C)C=CCO1 | 56.4 ± 0.8 | 4.7 ± 0.7 | addition |

---

From BO.OCCc1ccco1

| product | barrier (kcal/mol) | reaction energy (kcal/mol) | kind |
|---|---|---|---|
| OB[C@@H]1C=C[C@@H](CCO)O1 | 33.7 ± 0.7 | -11.4 ± 0.7 | addition |
| OBC1(CCO)C=CCO1 | 36.5 ± 0.7 | -9.9 ± 0.7 | addition |
| BO[C@@H]1C=CO[C@H]1CCO | 50.5 ± 0.7 | 5.3 ± 0.7 | addition |
| BOC1C=C(CCO)OC1 | 51.7 ± 0.7 | 3.0 ± 0.7 | addition |
| C=C/C=C(/CCO)OBO | 60.6 ± 0.7 | -36.6 ± 0.7 |  |

---

From BO.O=[N+]([O-])c1ccco1

| product | barrier (kcal/mol) | reaction energy (kcal/mol) | kind |
|---|---|---|---|
| OBON(O)c1ccco1 | 34.6 ± 0.7 | -39.4 ± 0.7 | addition |
| [O-]/[N+](OBO)=C1\CC=CO1 | 44.1 ± 0.7 | -37.1 ± 0.7 | addition |
| BON=O.Oc1ccco1 | 44.6 ± 2.2 | 0.8 ± 0.7 |  |
| [O-]/[N+](O)=C1\OC=CC1BO | 48.1 ± 0.7 | -8.4 ± 0.7 | addition |
| BOc1ccco1.O=NO | 62.0 ± 0.7 | -0.5 ± 0.7 |  |

---

From BO.CS(=O)c1ccco1

| product | barrier (kcal/mol) | reaction energy (kcal/mol) | kind |
|---|---|---|---|
| BOC1C=CO[C-]1[S+](C)O | 35.8 ± 0.7 | 32.0 ± 0.7 | addition |
| CSO.OBc1ccco1 | 41.4 ± 0.7 | -25.1 ± 0.7 |  |
| CS(=O)[C-]1C=CC[O+]1BO | 55.1 ± 0.7 | 22.0 ± 0.7 | addition |
| CS(=O)/C=C/C=C\OBO | 59.4 ± 0.8 | -44.0 ± 0.7 |  |

---

From CC(=O)Oc1ccco1.NO

| product | barrier (kcal/mol) | reaction energy (kcal/mol) | kind |
|---|---|---|---|
| CC(=O)ON.Oc1ccco1 | 36.4 ± 0.8 | -5.2 ± 0.8 |  |
| CC(=O)OC1(ON)CC=CO1 | 50.1 ± 0.8 | -12.6 ± 0.8 | addition |
| CC(=O)OC1(NO)CC=CO1 | 50.9 ± 0.8 | -15.7 ± 0.8 | addition |
| CC(=O)OC1=CCC(NO)O1 | 60.8 ± 0.8 | -10.7 ± 0.8 | addition |

---

From CC(=O)c1ccco1.NO

| product | barrier (kcal/mol) | reaction energy (kcal/mol) | kind |
|---|---|---|---|
| CC(O)([NH2+][O-])c1ccco1 | 8.1 ± 0.7 | 4.5 ± 0.7 | addition |
| C/C(O)=C1\OC=CC1ON | 34.0 ± 0.8 | 8.8 ± 0.7 | addition |
| C/C(O)=C1\OC=CC1NO | 34.0 ± 0.7 | 6.9 ± 0.7 | addition |
| CC(O)(ON)c1ccco1 | 36.0 ± 0.7 | -9.8 ± 0.7 | addition |

---

From CC#Cc1ccco1.NO

| product | barrier (kcal/mol) | reaction energy (kcal/mol) | kind |
|---|---|---|---|
| C/C(=C\c1ccco1)ON | 49.1 ± 0.7 | -31.6 ± 0.7 | addition |
| CC#CC1=CCC(ON)O1 | 54.4 ± 0.7 | -6.3 ± 0.7 | addition |
| CC#CC1(ON)CC=CO1 | 54.9 ± 0.7 | -0.9 ± 0.7 | addition |
| CC(=C=C1CC=CO1)ON | 57.9 ± 0.7 | 2.4 ± 0.7 | addition |

---

From C[Si](C)(C)c1ccco1.NO

| product | barrier (kcal/mol) | reaction energy (kcal/mol) | kind |
|---|---|---|---|
| C[Si](C)(C)ON.c1ccoc1 | 47.3 ± 0.8 | -20.1 ± 0.8 |  |
| C.C[Si](C)(ON)c1ccco1 | 47.8 ± 0.8 | -24.2 ± 0.8 |  |
| C[Si](C)(C)C1=CCC(NO)O1 | 55.0 ± 0.8 | -6.6 ± 0.8 | addition |
| C[Si](C)(C)C1=CCC(ON)O1 | 56.8 ± 0.8 | -5.8 ± 0.8 | addition |
| C[Si](C)(C)C1(NO)CC=CO1 | 58.2 ± 0.8 | -0.3 ± 0.8 | addition |

---

From NO.O=C(O)Cc1ccco1

| product | barrier (kcal/mol) | reaction energy (kcal/mol) | kind |
|---|---|---|---|
| ONC(O)(O)Cc1ccco1 | 31.5 ± 0.8 | -2.8 ± 0.8 | addition |
| NOC(O)(O)Cc1ccco1 | 37.9 ± 0.8 | -3.1 ± 0.8 | addition |
| O=C(O)CC1=CCC(NO)O1 | 59.1 ± 0.8 | -9.9 ± 0.8 | addition |